Calculated reactions, lowest barriers found (electronic energies, gas phase; relative to separate molecules; ±4 kJ/mol)

reactant: C=C=NC(C)=N.NN=C=S
product: CC(=N)/N=C(/C)C(=S)N=N
reaction energy: -81 kJ/mol
barrier: 129 kJ/mol

reactant: C=C=NC(C)=N.NN=C=S
product: CC(=N)N[C]CNN=C=S
reaction energy: 27 kJ/mol
barrier: 174 kJ/mol

* * *

reactant: CC1CN=NS1.NCC(=O)C=S
product: CC1C=NN(SCC(=O)CN)S1
reaction energy: -43 kJ/mol
barrier: 116 kJ/mol

reactant: CC1CN=NS1.NCC(=O)C=S
product: C[C@@H]1C=NN([C@H](S)C(=O)CN)S1
reaction energy: -54 kJ/mol
barrier: 122 kJ/mol

reactant: CC1CN=NS1.NCC(=O)C=S
product: C[C@@H]1C=NN([C@](O)(C=S)CN)S1
reaction energy: -39 kJ/mol
barrier: 146 kJ/mol

reactant: CC1CN=NS1.NCC(=O)C=S
product: CC1(S/C=C(/O)CN)CN=NS1
reaction energy: -79 kJ/mol
barrier: 290 kJ/mol

* * *

reactant: C=C=C(O)CS.CC(N)(S)Br
product: C/C(SC(C)(N)Br)=C(/O)CS
reaction energy: -186 kJ/mol
barrier: 175 kJ/mol